Calculated reaction energies (gas phase, no zero-point energy; ±0.6 kcal/mol)

C=C1O[C@H](C)[C@@H](C)C1=S
  C[C@H]1OC2=C(SC2)[C@@H]1C   energy change 24.0 kcal/mol
  C=C1OC(C)C(C)=C1S   energy change -0.8 kcal/mol
  C=CC(C)C(=S)C(C)=O   energy change 7.6 kcal/mol
  C=CC(C)C(=S)C(=C)O   energy change 18.5 kcal/mol
  C=C1[OH+]C(C)C(C)=C1[S-]   energy change 56.0 kcal/mol
  C=C=C(S)C(C)C(C)=O   energy change 20.1 kcal/mol